Calculated barriers (gas phase, no zero-point energy; closed-shell steps only; from a machine-learned potential, ±0.5 kcal/mol)

product, barrier (kcal/mol)

**COC/C(CC(C)C)=N/[OH2+]**
COC[N+]#CCC(C)C.O	2

---

**CCOC1(F)CO1**
CCOC(F)C=O	52
CCOC(=O)CF	58
C=C.OC1(F)CO1	68
CCF.O=C1CO1	75

---

**C/C(N)=N\[OH2+]**
CC1=N[NH2+]1.O	13
CC(=[NH2+])NO	25

---

**C/C=C(\Cl)NN**
CC=C=NN.Cl	43